Calculated reaction energies (gas phase, no zero-point energy; products apart)

reaction, reaction energy (kcal/mol)
COC(=C=S)CS >> COC1(C=S)CS1  -8 ± 1
COC(=C=S)CS >> C=[O+]/C(=C/[S-])CS  24 ± 2
COC(=C=S)CS >> C=O.SC#CCS  21 ± 1
COC(=C=S)CS >> C=S.COC#CS  45 ± 1